Computed reactions, easiest found (gas phase, electronic energies; reactants and products apart; closed-shell steps only; machine-learned potential)

Reactions of C=C(O)CN.O=C1CN=C1F
* N/C=C(\O)CC1(O)CN=C1F, barrier 67 ± 3 kJ/mol, ΔE -80 ± 3 kJ/mol
* C=C(CN)OC1(F)NCC1=O, barrier 99 ± 3 kJ/mol, ΔE -58 ± 3 kJ/mol
* N/C=C(/O)CC1(O)CN=C1F, barrier 103 ± 3 kJ/mol, ΔE -61 ± 3 kJ/mol
* NC[C@@H](O)C[C@@]1(F)N=CC1=O, barrier 121 ± 3 kJ/mol, ΔE -92 ± 3 kJ/mol
* CC(O)(CN)OC1=CN=C1F, barrier 192 ± 3 kJ/mol, ΔE 80 ± 3 kJ/mol
Reactions of C=C1CCNC1(O)POC
* C=C(CCN)C(=O)POC, barrier 160 ± 3 kJ/mol, ΔE 23 ± 3 kJ/mol
* C=C1CC[NH2+]C1(O)[P-]OC, barrier 201 ± 3 kJ/mol, ΔE 145 ± 3 kJ/mol
* C=C1CCN/C1=P/OC.O, barrier 205 ± 3 kJ/mol, ΔE 37 ± 3 kJ/mol
* C=C1CCN=C1POC.O, barrier 219 ± 3 kJ/mol, ΔE 24 ± 3 kJ/mol
* COP1C[C@@H]2CCN[C@]21O, barrier 230 ± 3 kJ/mol, ΔE 33 ± 3 kJ/mol
* COP[C@@]12NCC[C@]1(C)O2, barrier 284 ± 3 kJ/mol, ΔE 39 ± 3 kJ/mol
* C=CCCNC(=O)POC, barrier 334 ± 3 kJ/mol, ΔE -30 ± 3 kJ/mol
Reactions of Nc1nc(=O)[nH]cc1O
* Nc1nc(O)ncc1O, barrier 155 ± 3 kJ/mol, ΔE -11 ± 3 kJ/mol
* N=c1[nH]c(=O)[nH]cc1O, barrier 188 ± 3 kJ/mol, ΔE 2 ± 3 kJ/mol
* Nc1[nH]c(=O)ncc1O, barrier 303 ± 3 kJ/mol, ΔE 33 ± 3 kJ/mol
* NC1=NC(=O)NCC1=O, barrier 307 ± 3 kJ/mol, ΔE 15 ± 3 kJ/mol
* N=CC(O)C(=N)N=C=O, barrier 369 ± 3 kJ/mol, ΔE 121 ± 3 kJ/mol
Reactions of COc1ccc(C(C)=C=O)cc1.[CH]N=O
* C#N.COc1ccc(C2(C)OC2=O)cc1, barrier 204 ± 4 kJ/mol, ΔE -207 ± 4 kJ/mol
Reactions of NC(=C=O)/C=C/O
* NC1=CC(O)C1=O, barrier 80 ± 2 kJ/mol, ΔE -42 ± 2 kJ/mol
* [NH2+]=C1C([O-])=CC1O, barrier 219 ± 2 kJ/mol, ΔE 41 ± 2 kJ/mol
* NC(=C=O)CC=O, barrier 256 ± 2 kJ/mol, ΔE -26 ± 2 kJ/mol
Reactions of CSC1([O-])NC(=O)C=C1OC(C)=O
* CSOc1[nH]c([O-])cc1OC(C)=O, barrier 266 ± 4 kJ/mol, ΔE 173 ± 4 kJ/mol
Reactions of C[C@@H](CO)[C@H](N)O[C@@H](N)O
* C[C@@H](CO)[C@H](N)OC=O.N, barrier 160 ± 3 kJ/mol, ΔE 12 ± 3 kJ/mol
* C[C@@H](CO)[C@H](N)O.NC=O, barrier 170 ± 3 kJ/mol, ΔE 10 ± 3 kJ/mol
* C[C@@H](CO)[C@H](N)OC=N.O, barrier 258 ± 3 kJ/mol, ΔE 47 ± 3 kJ/mol
* C=C(C)[C@H](N)O[C@@H](N)O.O, barrier 327 ± 3 kJ/mol, ΔE 61 ± 3 kJ/mol
Reactions of CC/C=C/CC.O=c1[nH]sc(=O)o1
* CCCC(CC)n1sc(=O)oc1=O, barrier 167 ± 4 kJ/mol, ΔE -109 ± 4 kJ/mol
* C/C=C\[C@@H](CC)[C@]1(O)OC(=O)NS1, barrier 170 ± 4 kJ/mol, ΔE -26 ± 4 kJ/mol
* CC/C=C/[C@@H](C)[C@]1(O)NSC(=O)O1, barrier 324 ± 4 kJ/mol, ΔE -37 ± 4 kJ/mol
* CC/C=C/CCC1(O)OC(=O)NS1, barrier 348 ± 4 kJ/mol, ΔE -16 ± 4 kJ/mol